Easiest reactions found, calculated (electronic energies, gas phase; reactants and products apart; closed-shell steps only)

Start: CC(=S)OCC(F)F

| product | barrier (kJ/mol) | reaction energy (kJ/mol) | kind |
|---|---|---|---|
| CC(=O)SCC(F)F | 210 ± 2 | -61 ± 2 | [1,3] shift of a group |
| C=C(F)F.CC(=O)S | 256 ± 2 | 63 ± 2 |  |
| C=C(S)OCC(F)F | 276 ± 2 | 73 ± 2 | [1,3] hydrogen shift |
| C[C-]1OCC(F)[S+]1F | 308 ± 2 | 151 ± 2 |  |
| CC(=S)O/C=C\F.F | 310 ± 2 | 98 ± 2 | loss of hydrogen fluoride |
| CC(=S)O/C=C/F.F | 335 ± 2 | 103 ± 2 | loss of hydrogen fluoride |
| C=C(F)F.CC(O)=S | 350 ± 2 | 71 ± 2 |  |

Start: CC(=S)OC[Si](C)(C)C

| product | barrier (kJ/mol) | reaction energy (kJ/mol) | kind |
|---|---|---|---|
| CC(=O)SC[Si](C)(C)C | 196 ± 3 | -72 ± 3 | [1,3] shift of a group |
| C=C(S)OC[Si](C)(C)C | 269 ± 3 | 73 ± 3 | [1,3] hydrogen shift |
| CC1(C)OC[Si](C)(C)S1 | 287 ± 3 | -73 ± 3 |  |
| CC[Si](C)(C)OC(C)=S | 292 ± 3 | -142 ± 3 |  |
| CC=S.C[Si](C)(C)C=O | 320 ± 9 | 122 ± 3 |  |
| C=C=S.C[Si](C)(C)CO | 333 ± 3 | 157 ± 3 |  |

Start: OCCCC(=S)OCBr

| product | barrier (kJ/mol) | reaction energy (kJ/mol) | kind |
|---|---|---|---|
| SC1(OCBr)CCCO1 | 136 ± 3 | -11 ± 3 |  |
| OCBr.S=C1CCCO1 | 192 ± 3 | 12 ± 3 |  |
| C=O.OCCCC(=S)Br | 214 ± 3 | 92 ± 3 | loss of formaldehyde |
| OCC/C=C(/S)OCBr | 262 ± 3 | 63 ± 3 | [1,3] hydrogen shift |
| BrCOC1CCCOS1 | 349 ± 3 | 29 ± 3 |  |

Start: C/C(NS)=C(\O)N=C=CF

| product | barrier (kJ/mol) | reaction energy (kJ/mol) | kind |
|---|---|---|---|
| CC(=C=O)NS.N#CCF | 141 ± 4 | -13 ± 3 |  |

Start: CC(O)=C=N[C]C1=CC1

| product | barrier (kJ/mol) | reaction energy (kJ/mol) | kind |
|---|---|---|---|
| C/C([O-])=C\[N+]#CC1=CC1 | 133 ± 3 | -114 ± 3 | [1,3] hydrogen shift |
| C/C(O)=C1N=C\1C1=CC1 | 210 ± 3 | -34 ± 3 | ring closure (ring of 3) |
| OC1C/C1=N\[C]C1=CC1 | 305 ± 9 | 73 ± 3 |  |

Start: COCCO.P

| product | barrier (kJ/mol) | reaction energy (kJ/mol) | kind |
|---|---|---|---|
| COCCOP.[H][H] | 294 ± 2 | 32 ± 2 |  |
| CCO.COP | 366 ± 9 | -59 ± 2 |  |
| CCOC.OP | 404 ± 2 | -62 ± 2 |  |